Isomers by computed energy, kcal/mol (gas phase, electronic energies; best shapes found; ±0.7 kcal/mol)

| isomer | energy |
|---|---|
| CCC1=C(C)OC(CC)S1 | 0.0 |
| C/C=C(/CC)SC(C)C=O | 8.2 |
| C/C=C/OC(C)C(=S)CC | 21.1 |
| C/C=C(\S)C(C)O/C=C/C | 22.3 |
| C/C=C(\[S-])C(C)/[O+]=C\CC | 63.5 |